Calculated reactions (gas phase, electronic energies; closed-shell steps only; machine-learned potential)

C=C(F)C1OCCC1(N)N

| product | barrier (eV) |
|---|---|
| C/C(F)=C/OCCC(=N)N | 2.22 ± 0.03 |
| C=C(F)C1OCCC1=N.N | 2.49 ± 0.03 |
| C=C(F)COCCC(=N)N | 2.68 ± 0.03 |
| C[C@@]1(F)N[C@]2(N)CCO[C@@H]21 | 3.05 ± 0.03 |
| C#CC1OCCC1(N)N.F | 3.16 ± 0.03 |
| C=C=C1OCCC1(N)N.F | 3.43 ± 0.03 |
| C=CC(N)(N)C(O)C(=C)F | 3.73 ± 0.03 |

CC#CCN(C)C(C)(F)C#N

| product | barrier (eV) |
|---|---|
| C=C=CC.C=NC(C)(F)C#N | 2.52 ± 0.03 |

Clc1ccc([SiH2]OCBr)cc1

| product | barrier (eV) |
|---|---|
| Clc1ccccc1.[SiH-]=[O+]CBr | 3.35 ± 0.03 |
| ClC1=CC=C=CC1[SiH2]OCBr | 4.13 ± 0.03 |
| ClC1=C[C@@H]2C(=CC1)[Si@H]2OCBr | 4.42 ± 0.03 |
| ClC1=C[C@@H]2[C@H](Br)O[SiH2][C@H]2C=C1 | 5.01 ± 0.04 |

CC(OCO)[BH-]1[NH2+]O1

| product | barrier (eV) |
|---|---|
| CC(OBN)OCO | 1.71 ± 0.09 |
| C=O.CC(O)[BH-]1[NH2+]O1 | 2.08 ± 0.02 |
| CCB1NO1.OCO | 2.40 ± 0.03 |

NC[C@@H](Cl)[C@@H]1CC1=S

| product | barrier (eV) |
|---|---|
| C=C1S[C@@H]1[C@H](Cl)CN | 1.33 ± 0.09 |
| Cl.N/C=C\C1CC1=S | 2.28 ± 0.03 |
| NC/C(Cl)=C/CC=S | 2.32 ± 0.02 |
| C=C(C=S)C(Cl)CN | 2.79 ± 0.02 |

C=C(CCC)C(C)OC

| product | barrier (eV) |
|---|---|
| C/C=C(\C)CCC.C=O | 2.19 ± 0.02 |
| C=C.C=C(C)C(C)OC | 2.56 ± 0.02 |
| COC(C)C1CCCC1 | 4.55 ± 0.02 |